Computed reactions, easiest found (gas phase, electronic energies; relative to separate molecules; products apart, ions in contact; closed-shell steps only; machine-learned potential)

{"reactant": "C=CN(C)SOCC", "reactions_kj_mol": [{"product": "C[C@H]1OSN(C)[C@@H]1C", "barrier": 413, "reaction_energy": -45, "error": 3}]}

{"reactant": "C[C@]1(Br)C(C(=O)O)=CC[C@H]1N", "reactions_kj_mol": [{"product": "Br.CC1=C(C(=O)O)C=CC1N", "barrier": 127, "reaction_energy": 88, "error": 3, "type": "loss of hydrogen bromide"}, {"product": "C=C/C(C(=O)O)=C(/C)C=[NH2+].[Br-]", "barrier": 169, "reaction_energy": 129, "error": 3, "type": "loss of bromide"}, {"product": "C[C@]1(Br)/C(=C(\\[O-])O)C=C[C@H]1[NH3+]", "barrier": 240, "reaction_energy": 169, "error": 3, "type": "[1,3] hydrogen shift"}, {"product": "C[C@]1(Br)C=CC[C@H]1N.O=C=O", "barrier": 315, "reaction_energy": -8, "error": 3, "type": "loss of carbon dioxide"}, {"product": "CC(Br)/C(=C\\CC=N)C(=O)O", "barrier": 407, "reaction_energy": 78, "error": 3}, {"product": "C/C=C(/C(=O)O)C(C)(Br)C=N", "barrier": 432, "reaction_energy": 92, "error": 3}]}

{"reactant": "CN1BC(=C=O)C1", "reactions_kj_mol": [{"product": "BC(=C=O)CN=C", "barrier": 226, "reaction_energy": 100, "error": 2}, {"product": "B=NC.C=C=C=O", "barrier": 299, "reaction_energy": 189, "error": 2, "type": "retro-[2+2] cycloaddition"}, {"product": "CN1[BH2-]C(C#[O+])=C1", "barrier": 312, "reaction_energy": 63, "error": 2, "type": "hydrogen shift"}]}

{"reactant": "C/C(C=O)=N/O.S=C=NC1CN1", "reactions_kj_mol": [{"product": "C=C(C=O)N(O)/C(S)=N\\C1CN1", "barrier": 164, "reaction_energy": 29, "error": 4, "type": "addition"}, {"product": "C=C(C=O)N(O)C(=S)NC1CN1", "barrier": 193, "reaction_energy": -28, "error": 4, "type": "addition"}, {"product": "C[C@](C=O)(N=O)/C(S)=N\\[C@@H]1CN1", "barrier": 197, "reaction_energy": 71, "error": 4, "type": "addition"}, {"product": "C[C@](C=O)(NO)N1C[C@H]1N=C=S", "barrier": 199, "reaction_energy": -35, "error": 4, "type": "addition"}]}

{"reactant": "CCC1=NCCN1C", "reactions_kj_mol": [{"product": "CCC1=N[CH-]C[NH+]1C", "barrier": 305, "reaction_energy": 239, "error": 2, "type": "hydrogen shift"}, {"product": "C/C=C1\\NCCN1C", "barrier": 307, "reaction_energy": 46, "error": 2, "type": "[1,3] hydrogen shift"}, {"product": "C.CCC1=NCC=N1", "barrier": 328, "reaction_energy": 34, "error": 9, "type": "loss of methane"}, {"product": "CC=C=NCCNC", "barrier": 358, "reaction_energy": 145, "error": 2}, {"product": "C/C=N\\C(CC)=N\\C", "barrier": 363, "reaction_energy": 65, "error": 2}]}

{"reactant": "CS/C([O-])=C/Oc1ccccc1", "reactions_kj_mol": [{"product": "CS/C=C(\\[O-])Oc1ccccc1", "barrier": 183, "reaction_energy": -48, "error": 4}, {"product": "C=C(Oc1ccccc1[O-])SC", "barrier": 381, "reaction_energy": 9, "error": 10}]}